Isomers by computed energy, kcal/mol (gas phase, electronic energies; best shapes found; ±0.5 kcal/mol)

C=C(C)/C=C(\F)OC < CC(C)=CC1(F)CO1 < COC1(F)C=C(C)C1
0.0, 3.8, 4.4

---

CCC(=S)/C=N\O < CC/C(S)=C\N=O < C/C=C1\CNOS1 < CCC(=S)CN=O < C/C=C1\CN(O)S1
0.0, 11.1, 13.5, 16.1, 22.5